Calculated reactions, lowest barriers found (gas phase, electronic energies; products apart; ±0.6 kcal/mol)

{
  "reactant": "O=CC=C=C(O)OCBr",
  "reactions_kcal_mol": [
    {
      "product": "O=C(OCBr)C1=CC1O",
      "barrier": 26.1,
      "reaction_energy": 0.9
    },
    {
      "product": "O=C1O[C@@H](Br)[C@@H]1/C=C\\O",
      "barrier": 29.5,
      "reaction_energy": -38.9
    },
    {
      "product": "C#CC(=O)OCBr.C=O",
      "barrier": 67.9,
      "reaction_energy": 10.1,
      "type": "loss of formaldehyde"
    }
  ]
}

* * *

{
  "reactant": "C=NCC(C)C(=N)Br",
  "reactions_kcal_mol": [
    {
      "product": "C=NCN/C(Br)=C/C",
      "barrier": 37.8,
      "reaction_energy": 13.5,
      "type": "[3,3] sigmatropic shift"
    },
    {
      "product": "C=CC(=N)Br.C=NC",
      "barrier": 60.6,
      "reaction_energy": 25.5
    },
    {
      "product": "C=C(C)C(=N)Br.C=N",
      "barrier": 67.7,
      "reaction_energy": 18.9
    },
    {
      "product": "CC1CN(C)N=C1Br",
      "barrier": 93.5,
      "reaction_energy": 6.7
    }
  ]
}